Lowest calculated barriers found (gas phase, no zero-point energy; products apart; closed-shell steps only)

reactant: CC(C)C1(CO)CCC1
product: C=C.C=C(CO)C(C)C
reaction energy: 22.0 ± 0.4 kcal/mol
barrier: 66.0 ± 2.0 kcal/mol

reactant: CC(C)C1(CO)CCC1
product: CC(C)C1(O)CCCC1
reaction energy: -23.7 ± 0.4 kcal/mol
barrier: 83.6 ± 0.4 kcal/mol

reactant: CC(C)C1(CO)CCC1
product: C=O.CC(C)C1CCC1
reaction energy: 18.5 ± 0.4 kcal/mol
barrier: 90.0 ± 0.4 kcal/mol


reactant: C/C(=C/C#N)C(N)=O
product: CC1=CC(=N)NC1=O
reaction energy: -8.6 ± 0.6 kcal/mol
barrier: 70.8 ± 0.6 kcal/mol

reactant: C/C(=C/C#N)C(N)=O
product: C/C=C/C#N.N=C=O
reaction energy: 16.5 ± 0.6 kcal/mol
barrier: 82.5 ± 0.6 kcal/mol


reactant: OC1(Br)CCS1
product: Br.O=C1CCS1
reaction energy: -3.0 ± 0.5 kcal/mol
barrier: 18.2 ± 0.5 kcal/mol

reactant: OC1(Br)CCS1
product: Br.OC1=CCS1
reaction energy: 21.6 ± 0.5 kcal/mol
barrier: 28.7 ± 0.4 kcal/mol

reactant: OC1(Br)CCS1
product: O=C(Br)CCS
reaction energy: -15.2 ± 0.4 kcal/mol
barrier: 38.9 ± 0.5 kcal/mol

reactant: OC1(Br)CCS1
product: [OH+]=C(Br)CC[S-]
reaction energy: 44.9 ± 2.0 kcal/mol
barrier: 53.6 ± 2.1 kcal/mol

reactant: OC1(Br)CCS1
product: O[C@H]1SC[C@H]1Br
reaction energy: 1.0 ± 0.4 kcal/mol
barrier: 65.7 ± 0.5 kcal/mol